Loss of hydrogen sulfide, calculated reaction energy and barrier (gas phase, electronic energies; products apart; closed-shell steps only; machine-learned potential)

(reaction energy, barrier; eV)
O[C@@]1(S)NC[C@H]1P>>OC1=NCC1P.S  0.42 ± 0.02  1.75 ± 0.02
C=C=C(C)CCC(N)S>>C=C=C(C)CCC=N.S  0.73 ± 0.03  1.84 ± 0.03
C[SiH](C)C(F)(S)S>>C[SiH](C)C(F)=S.S  0.54 ± 0.02  1.97 ± 0.02
CC(F)(S)/C(=C/S)CN>>C=C(F)/C(=C/S)CN.S  0.83 ± 0.03  2.52 ± 0.09
NC#CCS>>C=C=C=N.S  0.94 ± 0.02  2.63 ± 0.02
COP(C)[SiH2]C(C)S>>C=C[SiH2]P(C)OC.S  0.94 ± 0.02  3.04 ± 0.03